CC#C[SiH2]Cl with 4 partners: lowest calculated barriers found (gas phase, no zero-point energy; relative to separate molecules; closed-shell steps only; from a machine-learned potential)

| partner | products | barrier (kcal/mol) | reaction energy (kcal/mol) |
|---|---|---|---|
| ozone | CC1=C([SiH2]Cl)OOO1 | 6.1 ± 0.6 | -57.6 ± 0.6 |
| formonitrile oxide | C=NO[SiH](Cl)C#CC | 20.4 ± 0.6 | -61.0 ± 0.6 |
| 1-methoxybutadiene | COC1C=CCC(C)=C1[SiH2]Cl | 25.7 ± 0.8 | -46.6 ± 0.8 |
| dimethylamine | C/C(=C\N(C)C)[SiH2]Cl | 83.8 ± 2.1 | -26.8 ± 0.6 |